[3,3] sigmatropic shift: 6 computed examples (electronic energies, gas phase; closed-shell steps only; from a machine-learned potential)

barrier, reaction energy in kJ/mol
CC(C)C#COC1C=N1 | CC(C)C(=C=O)C1C=N1 | 90 ± 3 | -156 ± 3
Nc1[nH]oc(=O)c1F | N=C(N)C1(F)OC1=O | 161 ± 9 | -37 ± 2
CC#COC/C=C/C | C=CC(C)C(C)=C=O | 80 ± 1 | -153 ± 1
CC(C)(C=S)CC#N | C=C=NSC=C(C)C | 199 ± 3 | 150 ± 2
C=CC(O)(CC=O)C(=O)CC | C=COC/C=C(\O)C(=O)CC | 233 ± 2 | 56 ± 2
C=C=C(C)SC#CC | CC#CCC(C)=C=S | 88 ± 2 | -58 ± 2